Easiest computed reactions found for CS(=O)C1=CCC1, by partner (electronic energies, gas phase; reactants and products apart; ±0.7 kcal/mol)

- dimethylamine → C[NH+](C)C1CC/C1=S(\C)[O-] (barrier 13.5 kcal/mol, reaction energy 11.9 kcal/mol)
- 2-methoxybutadiene → C=CC1(OC)CC2CC[C-]2[S+](C)O1 (barrier 37.7 kcal/mol, reaction energy 1.9 kcal/mol)
- ammonia → C[S+](O)[C-]1CCC1N (barrier 22.3 kcal/mol, reaction energy 7.7 kcal/mol)
- methyl hydroperoxide → COOC1CC[C-]1[S+](C)O (barrier 20.4 kcal/mol, reaction energy 0.8 kcal/mol)
- N,N-dimethylvinylamine → CC(N(C)C)C1(S(C)=O)C=CC1 (barrier 37.8 kcal/mol, reaction energy -19.3 kcal/mol)
- hydrazine → CSO.NNC1=CCC1 (barrier 38.2 kcal/mol, reaction energy -9.6 kcal/mol)
- nitrone → CN1CC2(S(C)=O)CCC2O1 (barrier 6.2 kcal/mol, reaction energy -40.9 kcal/mol)
- vinyl alcohol → CS(=O)C1(CC=O)CCC1 (barrier 25.8 kcal/mol, reaction energy -37.6 kcal/mol)
- imidazole → C[S+](O)[C-]1CCC1n1ccnc1 (barrier 33.4 kcal/mol, reaction energy 1.4 kcal/mol)
- cyclopentadiene → CS(=O)C12CCC1C1C=CC2C1 (barrier 17.4 kcal/mol, reaction energy -35.2 kcal/mol)
- formic acid → CS(=O)C1(OC=O)CCC1 (barrier 36.0 kcal/mol, reaction energy -19.6 kcal/mol)
- methanethiol → CSC1CC[C-]1[S+](C)O (barrier 21.7 kcal/mol, reaction energy 0.0 kcal/mol)
- dimethylborane → CB(C)C1CCC1S(C)=O (barrier 4.3 kcal/mol, reaction energy -39.4 kcal/mol)
- boron trifluoride → C[S+](O)C1([B-](F)(F)F)C=CC1 (barrier 31.0 kcal/mol, reaction energy 2.9 kcal/mol)